Calculated reaction energies (gas phase, no zero-point energy; ±0.7 kcal/mol)

reaction, reaction energy (kcal/mol)
NC1=CC([O-])(O)C=CC1=O>>NC1=C([O-])C=CC(=O)C1O,-2.8
NC1=CC([O-])(O)C=CC1=O>>[NH-]C1=CC(O)(O)C=CC1=O,+10.2